Calculated reaction path (gas phase, electronic energies; ±0.6 kcal/mol)

C=C([SiH3])C(=C)C(C)=O → CC(=O)C1=C([SiH3])CC1 (ring closure (ring of 4))

Reactant (Å):
C -2.232 0.291 0.798
C -0.909 0.066 0.781
Si -0.120 -0.708 2.300
C -0.122 0.399 -0.427
C -0.393 1.452 -1.215
C 1.062 -0.464 -0.698
C 1.836 -0.308 -1.979
O 1.400 -1.281 0.140
H -2.762 0.656 -0.074
H -2.822 0.099 1.685
H -1.049 -0.362 3.403
H -0.046 -2.176 2.241
H 1.193 -0.119 2.612
H -1.201 2.130 -0.979
H 0.195 1.668 -2.094
H 2.328 0.664 -2.003
H 2.587 -1.091 -2.024
H 1.180 -0.371 -2.844

Transition state (Å), 40.5 kcal/mol above it:
C -2.033 0.369 0.525
C -0.760 -0.225 0.791
Si -0.235 -1.283 2.232
C 0.003 0.252 -0.260
C -0.664 1.435 -0.709
C 1.229 -0.383 -0.774
C 1.841 0.154 -2.038
O 1.722 -1.311 -0.155
H -2.512 0.139 -0.416
H -2.706 0.700 1.312
H -1.262 -1.102 3.283
H -0.206 -2.705 1.852
H 1.074 -0.864 2.759
H -0.793 2.238 0.001
H -0.699 1.739 -1.753
H 2.205 1.169 -1.870
H 2.664 -0.484 -2.344
H 1.092 0.205 -2.829

Product (Å), at +6.7 kcal/mol:
C -1.847 0.702 0.460
C -0.724 -0.281 0.776
Si -0.401 -1.600 2.052
C 0.029 0.169 -0.254
C -0.964 1.210 -0.723
C 1.366 -0.286 -0.672
C 2.010 0.408 -1.839
O 1.904 -1.196 -0.067
H -2.789 0.244 0.165
H -2.040 1.441 1.236
H -1.577 -1.650 2.948
H -0.236 -2.917 1.413
H 0.789 -1.262 2.850
H -0.639 2.248 -0.640
H -1.388 1.048 -1.714
H 2.112 1.471 -1.622
H 2.983 -0.026 -2.042
H 1.371 0.321 -2.719

Bond lengths, start to saddle to product (Å; atoms in order): C1-C5 2.96, 2.13, 1.56


CC(N)(O)C1CCC1 → CC(=O)C1CCC1.N (loss of ammonia)

Reactant (Å):
C -0.039 0.591 0.977
O -0.869 0.189 2.057
N -0.622 1.796 0.414
C 1.362 0.927 1.466
C 0.004 -0.618 0.054
C 0.707 -0.514 -1.316
C -0.374 -1.462 -1.882
C -1.269 -1.088 -0.679
H -1.114 0.999 2.515
H 0.020 2.254 -0.219
H -1.467 1.581 -0.098
H 2.019 1.168 0.631
H 1.775 0.073 2.000
H 1.325 1.782 2.140
H 0.418 -1.454 0.621
H 1.748 -0.819 -1.384
H 0.599 0.489 -1.734
H -0.753 -1.259 -2.880
H -0.054 -2.501 -1.828
H -1.858 -1.869 -0.208
H -1.926 -0.253 -0.928

Transition state (Å), 41.4 kcal/mol above it:
C 0.069 0.463 1.082
O -0.755 0.312 2.146
N -0.681 1.717 0.484
C 1.494 0.882 1.416
C 0.041 -0.688 0.096
C 0.624 -0.555 -1.330
C -0.507 -1.488 -1.818
C -1.292 -1.147 -0.531
H -1.255 1.440 1.466
H -0.144 2.575 0.458
H -1.164 1.568 -0.394
H 2.088 1.096 0.527
H 1.961 0.067 1.964
H 1.477 1.754 2.071
H 0.502 -1.533 0.612
H 1.655 -0.861 -1.497
H 0.494 0.459 -1.717
H -0.973 -1.265 -2.775
H -0.184 -2.528 -1.816
H -1.835 -1.940 -0.026
H -1.982 -0.316 -0.694

Product (Å), at +2.5 kcal/mol:
C 0.218 0.074 1.352
O -0.786 0.501 1.885
N -0.888 2.558 -0.492
C 1.572 0.680 1.611
C 0.178 -1.057 0.366
C 0.653 -0.748 -1.083
C -0.497 -1.647 -1.587
C -1.178 -1.498 -0.208
H -1.218 2.168 0.382
H -0.602 3.509 -0.298
H -1.689 2.622 -1.107
H 1.894 1.204 0.708
H 2.309 -0.095 1.819
H 1.516 1.382 2.436
H 0.740 -1.899 0.776
H 1.671 -1.022 -1.347
H 0.476 0.299 -1.325
H -1.049 -1.305 -2.459
H -0.160 -2.669 -1.756
H -1.646 -2.376 0.228
H -1.883 -0.669 -0.183

Bond lengths, start to saddle to product (Å; atoms in order): C1-N3 1.45, 1.58, 3.29; O2-H9 0.96, 1.41, 2.28; N3-H9 2.30, 1.17, 1.01